Computed activation energies (electronic energies, gas phase; closed-shell steps only; from a machine-learned potential)

reaction, barrier (kcal/mol)
CS/C(C)=[NH+]\C(C)(C)C>>C.C/[S+]=C(\C)N=C(C)C,81 ± 1
CS/C(C)=[NH+]\C(C)(C)C>>CC1=[NH+]C(C)(C)C1.CS,87 ± 1
C=C(F)OC(=C)CF>>C#CCF.CC(=O)F,49 ± 1
C=C(F)OC(=C)CF>>C=C=CF.CC(=O)F,55 ± 1
C=C(F)OC(=C)CF>>C=C(F)CF.C=C=O,73 ± 1
C=C(F)OC(=C)CF>>C#CF.CC(=O)CF,73 ± 1
C=C(F)OC(=C)CF>>C=C1CCC(F)(F)O1,87 ± 1
C=C(CCN)C(N)PC>>C/C(=C/N)CCN.C=P,47 ± 1
C=C(CCN)C(N)PC>>C=C(C)C(N)PC.C=N,50 ± 1
C=C(CCN)C(N)PC>>C=CCCN.CPC=N,103 ± 1
COC(=S)C(=O)/C=N/O>>COC(=S)C(=O)C#N.O,67 ± 1
COC(=S)C(=O)/C=N/O>>COC(=S)C(O)=C=NO,69 ± 1
COC(=S)C(=O)/C=N/O>>COC(=S)C(=O)CN=O,75 ± 1
COC(=S)C(=O)/C=N/O>>COC(=S)/C(O)=C\N=O,79 ± 1
C=C1OCC2=C(C2=O)C1=C=S>>C=C1OC=CC(=C=O)C1=C=S,31 ± 1
C=C1OCC2=C(C2=O)C1=C=S>>C=C([O-])/C(C#[S+])=C1\C(=C)C1=O,48 ± 2
C=C1OCC2=C(C2=O)C1=C=S>>C=C1OC=C2C(=O)C2=C1C=S,69 ± 1
C=C1OCC2=C(C2=O)C1=C=S>>CC1=C(C#[S+])C2=C([O-])C2=CO1,75 ± 1
C=C1OCC2=C(C2=O)C1=C=S>>C=C1O[C@H]2S[C][C@@H]1C1=C2C1=O,76 ± 1
C=C1OCC2=C(C2=O)C1=C=S>>C=C1OC=C2C(O)=C2C1=C=S,86 ± 1
CCC(C)NC(=O)C=O>>CCC(C)N[C]O.[C-]#[O+],61 ± 1
CCC(C)NC(=O)C=O>>C=CCC.N=C(O)C=O,63 ± 1
C=CCO/C(F)=C(\C)C[SiH3]>>C=CCC(C)(C[SiH3])C(=O)F,36 ± 2
C=CCO/C(F)=C(\C)C[SiH3]>>C=CC/[O+]=C(\F)C(C)C[SiH2-],64 ± 2
CCCC(F)OCCO>>CC/C=C/OCCO.F,56 ± 1
CCCC(F)OCCO>>C=CO.CCCC(O)F,74 ± 1
CCCC(F)OCCO>>C=COC(F)CCC.O,77 ± 1
CCCC(F)OCCO>>CCC[C@H](F)O[C@H](C)O,100 ± 1
CCCC(F)OCCO>>C=O.CCCC(F)OC,113 ± 1
CCCC(F)OCCO>>CCC(F)COCCO,123 ± 1
C=COC(C#CC)CN>>CC(=C=CCN)CC=O,31 ± 1
C=COC(C#CC)CN>>CC#C/C=C/N.CC=O,47 ± 1
C=COC(C#CC)CN>>C=COC1C=C(C)NC1,86 ± 1
C#CN(C=O)CC(N)Cl>>C#CN(C=O)CC=N.Cl,35 ± 1
C#CN(C=O)CC(N)Cl>>O=CN1[C]CNC(Cl)C1,65 ± 1
NONC(CO)CC#CCl>>N=C(CO)CC#CCl.[NH3+][O-],30 ± 1
NONC(CO)CC#CCl>>N.[O-]/[NH+]=C(\CO)CC#CCl,31 ± 2
CC1(C(=N)F)CC1>>CC1(C#N)CC1.F,49 ± 1
CC1(C(=N)F)CC1>>CC1=C(F)NCC1,60 ± 2
CC1(C(=N)F)CC1>>C[C@]12C[C@@H]1[C@@]2(N)F,68 ± 1
CC1(C(=N)F)CC1>>CCC1(C)N=C1F,84 ± 1
CC1(C(=N)F)CC1>>CC1(F)CC1.[C-]#[NH+],112 ± 1